Easiest reactions found, calculated (gas phase, electronic energies; products apart; closed-shell steps only; machine-learned potential)

Start: CC#CC(Br)CCOC
* Br.CC#C/C=C/COC, activation energy 213 ± 3 kJ/mol; reaction energy 78 ± 3 kJ/mol
* Br.C=C=C=CCCOC, activation energy 229 ± 3 kJ/mol; reaction energy 127 ± 3 kJ/mol
* CC(C)=C1OCCC1Br, activation energy 357 ± 3 kJ/mol; reaction energy -155 ± 3 kJ/mol
* CC1=C(C)C(Br)CCO1, activation energy 391 ± 3 kJ/mol; reaction energy -179 ± 3 kJ/mol

Start: Cc1ccc(C(Br)CCCF)cc1
* Br.Cc1ccc(/C=C/CCF)cc1, activation energy 196 ± 4 kJ/mol; reaction energy 79 ± 4 kJ/mol
* CC1=C[C@H]2C(=CC1)[C@@H](Br)C[C@H]2CF, activation energy 407 ± 4 kJ/mol; reaction energy 75 ± 4 kJ/mol

Start: CC(C)OC1(N)CNCN1
* CC(C)O.N=C1CNCN1, activation energy 155 ± 3 kJ/mol; reaction energy 34 ± 3 kJ/mol
* CC(C)O.NC1=NCNC1, activation energy 161 ± 3 kJ/mol; reaction energy 20 ± 3 kJ/mol
* CC(C)OC1=NCNC1.N, activation energy 228 ± 3 kJ/mol; reaction energy 12 ± 3 kJ/mol
* C=NC(N)(CN)OC(C)C, activation energy 259 ± 3 kJ/mol; reaction energy 34 ± 3 kJ/mol
* CC(C)OC1=CNCN1.N, activation energy 320 ± 3 kJ/mol; reaction energy 88 ± 3 kJ/mol
* CNCNC(=N)OC(C)C, activation energy 345 ± 3 kJ/mol; reaction energy -10 ± 3 kJ/mol

Start: CP(C)CCC(Br)CN
* Br.CP(C)CC/C=C\N, activation energy 220 ± 3 kJ/mol; reaction energy 74 ± 3 kJ/mol
* Br.CP(C)CC/C=C/N, activation energy 299 ± 9 kJ/mol; reaction energy 79 ± 3 kJ/mol
* C.CP1CC[C@H](Br)[C@@H]1N, activation energy 440 ± 3 kJ/mol; reaction energy 21 ± 3 kJ/mol
* C=N.CP(C)CCCBr, activation energy 449 ± 3 kJ/mol; reaction energy 103 ± 3 kJ/mol

Start: C=C(O)O[C@H](C)B[C@@H](C)O
* C=C=O.C[C@@H](O)B[C@@H](C)O, activation energy 182 ± 3 kJ/mol; reaction energy 44 ± 3 kJ/mol

Start: C/C(=C/ON)C1(N)CO1
* C/C(=C/ON)C(=N)CO, activation energy 111 ± 3 kJ/mol; reaction energy -78 ± 3 kJ/mol

Start: C=C1OC=C1CC
* C=C=C(C=O)CC, activation energy 120 ± 1 kJ/mol; reaction energy -68 ± 1 kJ/mol
* CC[C@]12C[C@]13O[C@@H]23, activation energy 234 ± 1 kJ/mol; reaction energy 201 ± 1 kJ/mol

Start: O=C(OO)[C@H]1C[C@H](F)CO1
* FC1C[C]OC1.O.O=C=O, activation energy 179 ± 9 kJ/mol; reaction energy -69 ± 3 kJ/mol
* F.O=C(OO)C1C=CCO1, activation energy 257 ± 3 kJ/mol; reaction energy 59 ± 3 kJ/mol
* OO/C(O)=C1/CC(F)CO1, activation energy 334 ± 3 kJ/mol; reaction energy 105 ± 3 kJ/mol
* O=CC(F)C/C=C(\O)OO, activation energy 337 ± 3 kJ/mol; reaction energy 104 ± 3 kJ/mol

Start: COC#C/C(C)=N\S
* COC=C=C(C)N=S, activation energy 90 ± 2 kJ/mol; reaction energy 57 ± 3 kJ/mol
* COC#C/C(C)=[NH+]\[S-], activation energy 200 ± 3 kJ/mol; reaction energy 20 ± 2 kJ/mol
* COC1=C=C(C)NS1, activation energy 220 ± 2 kJ/mol; reaction energy -22 ± 2 kJ/mol
* C=C(C#COC)NS, activation energy 278 ± 2 kJ/mol; reaction energy 46 ± 2 kJ/mol

Start: Cc1ccc(CCCBr)cc1
* Br.C=CCc1ccc(C)cc1, activation energy 249 ± 3 kJ/mol; reaction energy 95 ± 3 kJ/mol
* C=Cc1ccc(C)cc1.CBr, activation energy 402 ± 9 kJ/mol; reaction energy 101 ± 3 kJ/mol

Start: FC(F)CCC(S)Br
* Br.FC(F)CCC=S, activation energy 160 ± 2 kJ/mol; reaction energy 76 ± 3 kJ/mol
* Br.FC(F)C/C=C/S, activation energy 185 ± 2 kJ/mol; reaction energy 80 ± 2 kJ/mol
* Br.FC(F)C/C=C\S, activation energy 201 ± 2 kJ/mol; reaction energy 75 ± 2 kJ/mol
* F.F/C=C\CC(S)Br, activation energy 287 ± 2 kJ/mol; reaction energy 90 ± 2 kJ/mol
* F.F/C=C/CC(S)Br, activation energy 292 ± 2 kJ/mol; reaction energy 92 ± 2 kJ/mol
* FC(F)C/C=C/Br.S, activation energy 307 ± 9 kJ/mol; reaction energy 88 ± 2 kJ/mol
* FC(F)CC(Br)CS, activation energy 422 ± 3 kJ/mol; reaction energy -10 ± 2 kJ/mol
* FC[C@H](F)C[C@@H](S)Br, activation energy 435 ± 2 kJ/mol; reaction energy 35 ± 2 kJ/mol

Start: C=[B-]1C=[O+]C1(C)N=O
* C=[B-](C=O)C(C)=[N+]=O, activation energy 42 ± 2 kJ/mol; reaction energy -38 ± 2 kJ/mol